Calculated reaction energies (electronic energies, gas phase; from a machine-learned potential, ±0.6 kcal/mol)

reaction, reaction energy (kcal/mol)
C=C[Si@H](C)[C@H](CC)CS>>CC[C@@H]1CS[C@@H](C)[Si@@H]1C,-19
C=C[Si@H](C)[C@H](CC)CS>>CC[C@@H]1CS[C@H](C)[Si@@H]1C,-19
C=C[Si@H](C)[C@H](CC)CS>>CC[C@@H]1CSCC[Si@@H]1C,-21
C=C[Si@H](C)[C@H](CC)CS>>C=C[SiH](C)SCCCC,-18
C=C[Si@H](C)[C@H](CC)CS>>CC[C@@H]1[C@@H](S)[C@@H](C)[Si@@H]1C,-2
C=C[Si@H](C)[C@H](CC)CS>>C[Si@H]1CCCC[C@@H]1CS,-20
C=C[Si@H](C)[C@H](CC)CS>>CC[C@@H]1[C@@H](S)CC[Si@@H]1C,-19